Easiest calculated reactions found for N=C=NCCCl, by partner (gas phase, no zero-point energy; relative to the pair in contact; products in contact; machine-learned potential, ±0.6 kcal/mol)

methanethiolate: CSCCN=C=N.[Cl-], barrier 10.4 kcal/mol, ΔE -36.7 kcal/mol
bromide: N=C=NCCBr.[Cl-], barrier 21.3 kcal/mol, ΔE 8.2 kcal/mol
cyanide: N#CCCN=C=N.[Cl-], barrier 14.2 kcal/mol, ΔE -40.6 kcal/mol
ammonium: N.[NH2+]=C=NCCCl, barrier 2.3 kcal/mol, ΔE 1.7 kcal/mol
acetaldehyde enolate: CC=O.[N-]=C=NCCCl, barrier 4.4 kcal/mol, ΔE -12.4 kcal/mol